Calculated start, saddle point and product (gas phase, no zero-point energy; from a machine-learned potential, ±0.5 kcal/mol)

CS/C(S)=C(/C)O → C[SH+]/C([S-])=C(/C)O ([1,3] hydrogen shift)

15
reactant, positions in Å
C 0.164 -1.364 2.408
S -0.285 0.307 1.897
C 0.256 0.292 0.223
S 1.961 -0.040 -0.114
C -0.604 0.538 -0.785
C -0.251 0.696 -2.227
O -1.931 0.670 -0.498
H -0.436 -2.099 1.879
H -0.045 -1.424 3.474
H 1.222 -1.543 2.235
H 2.457 0.928 0.668
H -0.683 1.623 -2.609
H -0.661 -0.132 -2.809
H 0.822 0.724 -2.372
H -2.405 0.828 -1.317

15
transition state, 36 kcal/mol above the reactant
C -0.014 -0.137 2.500
S -0.553 -1.265 1.206
C 0.314 -0.595 -0.202
S 1.908 -1.301 -0.193
C -0.316 0.285 -0.995
C 0.276 0.866 -2.230
O -1.568 0.729 -0.623
H -0.563 0.792 2.376
H -0.245 -0.587 3.461
H 1.057 0.013 2.375
H 0.704 -2.033 1.142
H 0.431 1.940 -2.115
H 1.229 0.392 -2.440
H -0.391 0.708 -3.083
H -2.010 1.087 -1.397

15
product, 32 kcal/mol relative to the reactant
C 0.267 -0.183 2.620
S -0.583 -0.967 1.247
C 0.394 -0.374 -0.167
S 2.054 -0.746 -0.112
C -0.373 0.303 -1.052
C 0.150 0.834 -2.338
O -1.688 0.591 -0.751
H -0.134 0.823 2.702
H 0.062 -0.752 3.521
H 1.326 -0.178 2.361
H 0.102 -2.124 1.318
H 0.218 1.923 -2.306
H 1.139 0.426 -2.527
H -0.515 0.560 -3.161
H -2.158 0.755 -1.572

Changing bonds at start, saddle and product (Å; atoms numbered as listed): S4–H11 1.34, 1.94, 2.78; S2–H11 3.07, 1.47, 1.35